Ring closure (ring of 6): 5 computed examples (gas phase, electronic energies; closed-shell steps only; machine-learned potential)

reaction energy, barrier in kcal/mol
N=NC(Cl)NC([O-])=C=[NH2+] | NC1=C([O-])NC(Cl)N=[NH+]1 | -43.5 ± 0.6 | 9.6 ± 0.6
BC/C(C=C)=C/C(C)=O | BCC1=CCOC(C)=C1 | -3.2 ± 0.6 | 21.9 ± 0.6
C=CC(C)=C=C=CC | CC1=CCC(C)C#C1 | 16.7 ± 0.4 | 48.1 ± 0.4
CS/C=C\N=C=C=O | CSC1C=NC#CO1 | 57.8 ± 0.6 | 66.5 ± 0.6
N#CC1=C(F)C(S)=CCN=N1 | FC1=C(S)C2CN=NC1=C=N2 | 73.6 ± 0.8 | 91.5 ± 2.1